Substituent effects on [R]CCOC(C)=O, computed (gas phase, no zero-point energy; products apart; closed-shell steps only; lowest routes found; machine-learned potential)

R = fluoro: CC(=O)OCCF → C[C]O.O=CCF

barrier, reaction energy (kcal/mol)
R = cyano, 104.8 ± 0.6, 84.2 ± 0.6
R = acetoxy, 106.9 ± 0.4, 83.8 ± 0.4
R = aminomethyl, 106.6 ± 0.6, 79.7 ± 0.6
R = fluoro, 107.0 ± 0.5, 84.0 ± 0.5
R = methyl, 106.0 ± 0.3, 80.7 ± 0.3
R = allyl, 106.2 ± 0.4, 81.1 ± 0.4
R = methoxymethyl, 108.2 ± 0.4, 81.5 ± 0.4
R = chloro, 105.8 ± 0.5, 83.5 ± 0.5
R = H, 106.0 ± 0.2, 81.1 ± 0.2
R = 2-thienyl, 107.4 ± 0.8, 82.3 ± 0.8
R = hydroxymethyl, 105.8 ± 0.3, 79.7 ± 0.3
R = dimethylamino, 106.1 ± 0.6, 82.0 ± 0.6